[1,3] shift of a group, calculated (gas phase, no zero-point energy; closed-shell steps only; ±0.6 kcal/mol)

reaction energy in kcal/mol
COCOC#CO → COCC(O)=C=O: -37
COCC([SiH3])C(C)=O → COC/C=C(/C)O[SiH3]: -8
CCB(N)CC=O → C=COB(N)CC: -14
NCNC(N)(C=O)C1=CN1N → NCN[C@@](N)(C=O)[C@@]1(N)C=N1: -53
O=C=CC1=CSC1 → O=C1C=C=CSC1: +13
CC1=C(F)OC=CO1 → CC1=C(F)C(C=O)O1: +12
C[C@@]12CCSC=C1[C@@H]2C#N → CC1=C2[C@@H](C#N)[C@H]2SCC1: +2
C=NCC#CC(C)=O → C=NCC(C)=C=C=O: +2
C/C=C1/COC1(O)F → CC(F)C1=C(O)OC1: +12
C/C=N/[C@@H]1C[C@H]1CC → CC[C@H]1C=N[C@@H](C)C1: -24